Lowest calculated barriers found (gas phase, no zero-point energy; ±2 kJ/mol)

reactant: CSC(C)C1=C2[N-][NH+]21
product: CSC(C)C(=N)C#N
barrier: 7 kJ/mol
reaction energy: -498 kJ/mol